Computed reactions, easiest found (electronic energies, gas phase; reactants and products apart; from a machine-learned potential, ±0.016 eV)

CC(=C=O)C1CC1.CO

| product | barrier (eV) | reaction energy (eV) | kind |
|---|---|---|---|
| CO/C(O)=C(\C)C1CC1 | 1.28 | -0.68 | addition |
| COC(=O)C(C)C1CC1 | 1.84 | -1.81 | addition |
| COC(C)C1CC1.[C-]#[O+] | 2.73 | -0.76 |  |
| CC(=O)C(C)(O)C1CC1 | 3.96 | -1.69 |  |